Partners for CC(C)(C)C1CO1: lowest computed barriers found (gas phase, electronic energies; reactants and products apart; closed-shell steps only; from a machine-learned potential)

| partner | products | barrier (kJ/mol) | reaction energy (kJ/mol) |
|---|---|---|---|
| hydrogen bromide | CC(C)(C)C(Br)CO | 107 ± 2 | -132 ± 3 |
| trimethylphosphine | C=CC(C)(C)C.CP(C)(C)=O | 174 ± 3 | -199 ± 3 |
| methanol | COCC(O)C(C)(C)C | 191 ± 2 | -121 ± 2 |
| hydrogen cyanide | CC(C)(C)C(C#N)CO | 211 ± 3 | -165 ± 3 |
| ammonia | CC(C)(C)C(O)CN | 212 ± 2 | -117 ± 2 |
| cyclopentadiene | CC(C)(C[C@H]1C=CCC1)[C@@H]1CO1 | 253 ± 2 | -68 ± 2 |
| formic acid | CC(C)(C)C(CO)C(=O)O | 283 ± 2 | -155 ± 2 |
| phosphine | CC(OP)C(C)(C)C | 312 ± 9 | -180 ± 2 |